Computed reactions, easiest found (gas phase, no zero-point energy; reactants and products apart; closed-shell steps only)

Reactions of CC1(O)OCCCS1

| product | barrier (kJ/mol) | reaction energy (kJ/mol) |
|---|---|---|
| CC(=O)OCCCS | 163 ± 2 | -35 ± 2 |
| CC(=O)SCCCO | 176 ± 2 | -10 ± 2 |
| C=C(O)OCCCS | 225 ± 2 | 85 ± 2 |
| C=C(O)SCCCO | 290 ± 2 | 84 ± 2 |
| C=CCSC(C)(O)O | 329 ± 2 | 53 ± 2 |
| C=CCOC(C)(O)S | 357 ± 2 | 93 ± 2 |
| C.O=C1OCCCS1 | 371 ± 2 | 3 ± 2 |

* * *

Reactions of COC#CC[C@H]1C[C@H]1Br

| product | barrier (kJ/mol) | reaction energy (kJ/mol) |
|---|---|---|
| COC#C/C=C/C(C)Br | 294 ± 9 | -57 ± 3 |

* * *

Reactions of C/N=N/C=C/P.O=C/C(Cl)=N\O

| product | barrier (kJ/mol) | reaction energy (kJ/mol) |
|---|---|---|
| CN(N/C=C/P)C(Cl)(C=O)N=O | 101 ± 4 | 14 ± 4 |
| C=NN(/C=C/P)C(O)/C(Cl)=N\O | 112 ± 4 | -52 ± 4 |
| C=NN(/C=C/P)C(Cl)(C=O)NO | 152 ± 4 | -27 ± 4 |
| C/N=N/[C@H](CP)[C@](Cl)(C=O)N=O | 154 ± 4 | -24 ± 4 |
| C/N=N/C(CP)O/N=C(/Cl)C=O | 199 ± 4 | -69 ± 4 |